Lowest calculated barriers found (gas phase, electronic energies; products apart; machine-learned potential)

# C=C(C)C(CC=N)(N=O)NC
- C=C(C)N([O-])/C(CC=N)=[NH+]/C: activation energy 30.9 ± 0.8 kcal/mol; energy change -11.9 ± 0.8 kcal/mol
- C=C1CNCCC1(N=O)NC: activation energy 47.5 ± 0.8 kcal/mol; energy change -5.3 ± 0.8 kcal/mol
- C#CC.CN/C(CC=N)=N/O: activation energy 52.9 ± 0.8 kcal/mol; energy change +14.1 ± 0.8 kcal/mol

* * *

# N=C=C1CCCC1O
- NC#CCCCC=O: activation energy 42.8 ± 0.6 kcal/mol; energy change +17.8 ± 0.6 kcal/mol
- N#CC1=CCCC1.O: activation energy 46.6 ± 0.6 kcal/mol; energy change -16.1 ± 0.6 kcal/mol
- N=C=CCCCC=O: activation energy 63.1 ± 0.6 kcal/mol; energy change +7.5 ± 0.6 kcal/mol
- O[C@@H]1CCC[C@]12C=N2: activation energy 65.8 ± 0.6 kcal/mol; energy change +16.2 ± 0.6 kcal/mol
- N=C[C@@]12CCC[C@@H]1O2: activation energy 73.0 ± 0.6 kcal/mol; energy change -0.5 ± 0.6 kcal/mol
- CCCC(=C=N)C=O: activation energy 86.8 ± 0.6 kcal/mol; energy change -0.4 ± 0.6 kcal/mol
- N=C=C1CCC(O)C1: activation energy 97.8 ± 0.6 kcal/mol; energy change +0.6 ± 0.6 kcal/mol

* * *

# CC(=N)C(S)CC(=S)N=N
- CC(=N)C(S)C[C]S.N#N: activation energy 21.1 ± 0.7 kcal/mol; energy change -5.3 ± 0.7 kcal/mol
- CC(=N)[C@@H]1C[C@@](S)(N=N)S1: activation energy 40.7 ± 0.7 kcal/mol; energy change -0.9 ± 0.7 kcal/mol
- C=C(S)N=N.CC(=N)C=S: activation energy 41.5 ± 0.7 kcal/mol; energy change +20.9 ± 0.7 kcal/mol
- CC(=N)C1C/C(=N/N)SS1: activation energy 47.9 ± 0.7 kcal/mol; energy change -28.3 ± 0.7 kcal/mol
- CC(=N)C(=[SH+])CC([S-])N=N: activation energy 55.0 ± 0.7 kcal/mol; energy change +34.9 ± 2.1 kcal/mol

* * *

# B/C=C/OC(S)Br
- B/C=C/OC=S.Br: activation energy 29.2 ± 0.5 kcal/mol; energy change +7.9 ± 0.5 kcal/mol
- BCC=O.S=CBr: activation energy 36.7 ± 0.5 kcal/mol; energy change +12.4 ± 0.5 kcal/mol
- B/C=C/Br.O=CS: activation energy 47.2 ± 0.5 kcal/mol; energy change +4.1 ± 0.5 kcal/mol
- B/C=C/S.O=CBr: activation energy 59.1 ± 0.5 kcal/mol; energy change +2.1 ± 0.5 kcal/mol